Isomers, calculated energies in kcal/mol (electronic energies, gas phase; best shapes found; machine-learned potential, ±0.6 kcal/mol)

C[C@@]12O[C@@H]1C(F)=C2SN < CC1(/C=C(/F)SN)[C]O1 < CC12OC1C1(F)[C-]2[S+]1N
0.0, 14.2, 40.7

CC#COCCC(N)F < C[C@@H]1[C]OCC[C@@H](F)N1 < C[C@@H]1[C]OCC[C@H](F)N1
0.0, 16.0, 20.6

FC1CCSN1N=C=S < FC(=S)/N=N/C1CCS1 < FN(N=C=S)C1CCS1
0.0, 16.4, 47.0

NC(=O)NCCF < NC1(F)NCCO1 < N=C(F)NCCO
0.0, 14.5, 18.9

COC(=O)C(=O)NS < COC(=O)/C(O)=N\S < COC1(O)C(=O)N1S
0.0, 10.3, 53.2

CCC(=S)C1(C)CCCC1=O < CCC(=S)[C@@]1(C)C(=O)C[C@@H]1C < C=C[C@@]1(C)C(=O)C[C@]1(S)CC < C=CC(C)(C(=C)O)C(=S)CC < CCC(=S)[C@@]1(C)[C@H]2CC[C@]21O
0.0, 17.1, 24.8, 31.2, 43.6